[R]N(C(=O)O)[Si](C)(C)C (loss of carbon dioxide): computed barriers for 5 substituents R (gas phase, electronic energies; lowest routes found; from a machine-learned potential, ±0.6 kcal/mol)

R = 2-thienyl: C[Si](C)(C)N(C(=O)O)c1cccs1 → C[Si](C)(C)Nc1cccs1.O=C=O

barrier, kcal/mol
CN(C(=O)O)[Si](C)(C)C → CN[Si](C)(C)C.O=C=O: 44.3
C[Si](C)(C)N(C(=O)O)c1cccs1 → C[Si](C)(C)Nc1cccs1.O=C=O: 46.2
C[Si](C)(C)N(CN)C(=O)O → C[Si](C)(C)NCN.O=C=O: 45.5
C[Si](C)(C)NC(=O)O → C[Si](C)(C)N.O=C=O: 46.6
C[Si](C)(C)N([SiH3])C(=O)O → C[Si](C)(C)N[SiH3].O=C=O: 45.9